Computed activation energies (electronic energies, gas phase; relative to the pair in contact; machine-learned potential, ±3 kJ/mol)

reactant: C=C[O-:2].N#C/C=[CH:1]\c1ccc(Cl)cc1
product: C=C[O:2][CH:1]([CH-]C#N)c1ccc(Cl)cc1
bonds: formed C1–O2
barrier: 54 kJ/mol

reactant: C=C[O-:4].N#[C:3]/[CH:2]=[CH:1]\c1ccc(Cl)cc1
product: C=C[OH:4].Clc1ccc([C:1]#[CH:2])cc1.N#[C-:3]
bonds: broken C1–H5, C2–C3; formed H5–O4
barrier: 213 kJ/mol


reactant: C#C[CH2:1]/C=C/C#N.C=C[O-:2]
product: C=C[OH:2].[CH-]=C=[CH:1]/C=C/C#N
bonds: broken C1–H3; formed H3–O2
barrier: 15 kJ/mol

reactant: C=C[O-:2].N#C/C=C/CC#[CH:1]
product: C=C[OH:2].N#C/C=C/CC#[C-:1]
bonds: broken C1–H3; formed H3–O2
barrier: 30 kJ/mol

reactant: C#[C:1]C/C=C/C#N.C=C[O-:2]
product: [CH-]=[C:1](C/C=C/C#N)[O:2]C=C
bonds: formed C1–O2
barrier: 87 kJ/mol

reactant: C=C[O-:2].N#C/C=C/CC#[CH:1]
product: C=C[O:2]/[CH:1]=[C-]\C/C=C/C#N
bonds: formed C1–O2
barrier: 94 kJ/mol

reactant: C#CC/[CH:1]=C/C#[N:2].[O-][CH:4]=[CH2:3]
product: C#CC[C@H:1]1C=C=[N:2][CH2:3][C@H:4]1[O-]
bonds: formed C1–C4, N2–C3
barrier: 228 kJ/mol


reactant: C=C[O-:2].N#C/C=C\[NH2:1]
product: C=C[OH:2].N#C[CH-]C=[NH:1]
bonds: broken N1–H3; formed H3–O2
barrier: 7 kJ/mol

reactant: N#C/C=C\[NH2:1].[O-]C=[CH2:2]
product: N#C[CH-]C=[NH:1].O=C[CH3:2]
bonds: broken N1–H3; formed H3–C2
barrier: 50 kJ/mol

reactant: N/[CH:1]=C\C#[N:2].[O-][CH:4]=[CH2:3]
product: N[C@@H:1]1C=C=[N:2][CH2:3][C@@H:4]1[O-]
bonds: formed C1–C4, N2–C3
barrier: 273 kJ/mol

reactant: C=C[O-:3].N#[C:2]/[CH:1]=C\N
product: C=C[O:3]/[CH:1]=C/N.N#[C-:2]
bonds: broken C1–C2; formed C1–O3
barrier: 295 kJ/mol


reactant: N#C/C=C/C=[CH2:1].[O-]C=[CH2:2]
product: N#C[CH-]/C=C\[CH2:1][CH2:2]C=O
bonds: formed C1–C2
barrier: 28 kJ/mol

reactant: C=C[O-:2].N#C/C=C/C=[CH2:1]
product: C=C[O:2][CH2:1]/C=C\[CH-]C#N
bonds: formed C1–O2
barrier: 40 kJ/mol

reactant: C=C/[CH:1]=C/C#N.C=C[O-:2]
product: C=C[CH:1]([CH-]C#N)[O:2]C=C
bonds: formed C1–O2
barrier: 57 kJ/mol

reactant: C=C[O-:2].C=[CH:1]/C=C/C#N
product: C=C[OH:2].C=[C-:1]/C=C/C#N
bonds: broken C1–H3; formed H3–O2
barrier: 71 kJ/mol

reactant: C=[CH:1]/C=C/C#N.[O-]C=[CH2:2]
product: C=[C-:1]/C=C/C#N.O=C[CH3:2]
bonds: broken C1–H3; formed H3–C2
barrier: 107 kJ/mol

reactant: C=[CH:3][O-].N#C/[CH:1]=C/C=[CH2:2]
product: C=[C:3]([O-])[CH2:2]/C=C\[CH2:1]C#N
bonds: broken C3–H4; formed C1–H4, C2–C3
barrier: 133 kJ/mol


reactant: C#[C:1]/C=C/C#N.C=C[O-:2]
product: [CH-]=[C:1](/C=C/C#N)[O:2]C=C
bonds: formed C1–O2
barrier: 37 kJ/mol


reactant: C=C[O-:2].N#C/C=C/OC(=O)[CH3:1]
product: C=C[OH:2].N#C/C=C/OC([O-])=[CH2:1]
bonds: broken C1–H3; formed H3–O2
barrier: 13 kJ/mol

reactant: C=C[O-:2].CC(=O)O/C=[CH:1]/C#N
product: C=C[OH:2].CC(=O)O/C=[C-:1]/C#N
bonds: broken C1–H3; formed H3–O2
barrier: 17 kJ/mol

reactant: C=C[O-:2].CC(=O)O/[CH:1]=C/C#N
product: C=C[O:2][CH:1]([CH-]C#N)OC(C)=O
bonds: formed C1–O2
barrier: 26 kJ/mol

reactant: C=C[O-:2].CC(=O)O/[CH:1]=C/C#N
product: C=C[OH:2].CC(=O)O/[C-:1]=C/C#N
bonds: broken C1–H3; formed H3–O2
barrier: 44 kJ/mol


reactant: CC(=O)[O-:2].N#C/[CH:1]=C/Cl
product: CC(=O)[OH:2].N#C/[C-:1]=C/Cl
bonds: broken C1–H3; formed H3–O2
barrier: 23 kJ/mol

reactant: Cl/C=C/[C:1]#[N:2].[O-]C([CH3:3])=[O:4]
product: [O-]C(=[CH2:3])[O:4][C:1](/C=C/Cl)=[NH:2]
bonds: broken C3–H5; formed C1–O4, N2–H5
barrier: 162 kJ/mol


reactant: CC(=O)[O-:2].N#C/C=C\[CH2:1]C#N
product: CC(=O)[OH:2].N#C/C=C\[CH-:1]C#N
bonds: broken C1–H3; formed H3–O2
barrier: 33 kJ/mol

reactant: CC(=O)[O-:3].N#C/C=C\[CH2:1][C:2]#N
product: CC(=O)[O:3][C:2]#N.N#C[CH-]C=[CH2:1]
bonds: broken C1–C2; formed C2–O3
barrier: 251 kJ/mol

reactant: CC(=O)[O-:3].N#C/C=[CH:1]\[CH2:2]C#N
product: CC(=O)[O:3][CH2:2]C#N.N#CC=[CH-:1]
bonds: broken C1–C2; formed C2–O3
barrier: 429 kJ/mol